Isomers by computed energy, kcal/mol (gas phase, no zero-point energy; best shapes found; from a machine-learned potential)

| isomer | energy |
|---|---|
| CC1=C[C@@H]2C[C@H]1CO2 | 0 |
| C#C[C@@H](C)[C@@H](C)C=O | 20 ± 1 |
| C#CC(=C)C(C)CO | 29 ± 1 |
| CC1=C=COCC1C | 40 ± 1 |

---

| isomer | energy |
|---|---|
| CC[C@](C)(CP)[C@@H](O)C=N | 0 |
| CC[C@H](C)[C@@H](P)[C@H](N)C=O | 1 ± 1 |
| CC[C@@]1(C)[C@@H](O)[C@@H](N)[C@@H]1P | 4 ± 1 |

---

| isomer | energy |
|---|---|
| C[C@@H]1OCS[C@@H]1O | 0 |
| C/C=C(/O)SCO | 10 ± 1 |
| CC(C=O)OCS | 13 ± 1 |
| C=CC(O)SCO | 15 ± 1 |
| [CH2-]/[O+]=C(/C)C(O)S | 67 ± 1 |

---

| isomer | energy |
|---|---|
| C=C(C=S)CCCC | 0 |
| CC[C@@H]1C[C@]1(C)C=S | 6 ± 1 |
| C=CCC(C=S)CC | 7 ± 1 |
| C=C1C[C@@H](CC)[C@@H]1S | 8 ± 1 |

---

| isomer | energy |
|---|---|
| C#CC1=C(CC=C)CC(S)C1 | 0 |
| S[C@@H]1CC2=C=CC[C@H]3C[C@@]23C1 | 11 ± 1 |
| S[C@@H]1CC2=C=CC[C@@H]3C[C@]23C1 | 11 ± 1 |
| C#C[C@@]12C[C@H](S)C[C@@H]1[C@@H]2C=C | 13 ± 1 |

---

| isomer | energy |
|---|---|
| CC1=C(N)C=NC1O | 0 |
| C/C(C=O)=C(\N)C=N | 0 |
| C=C1C(N)=CNC1O | 6 ± 1 |
| C=C(C=O)/C(N)=C\N | 13 ± 1 |
| CC1=C([NH-])C=[NH+]C1O | 36 ± 2 |

---

| isomer | energy |
|---|---|
| BN=C1[C@H](C)C2=NCS[C@H]12 | 0 |
| BN=C(C=C)C(=S)/C=N/C | 8 ± 1 |
| B/N=C1\C(=S)[C@@H](N=C)[C@H]1C | 11 ± 1 |

---

| isomer | energy |
|---|---|
| C/N=C(\C(C)=O)C(C)Br | 0 |
| C/N=C(/CCBr)C(C)=O | 1 ± 1 |
| C=N/C(=C(/C)O)C(C)Br | 4 ± 1 |
| C=C(O)/C(=N\C)C(C)Br | 10 ± 1 |

---

| isomer | energy |
|---|---|
| C=NCNNC=O | 0 |
| C1NNC2CN1O2 | 49 ± 1 |
| C=CNNCN=O | 58 ± 1 |
| [O-]N1CC=[NH+]NC1 | 75 ± 2 |

---

| isomer | energy |
|---|---|
| C=CC(=S)C(=O)F | 0 |
| C=C1SC1C(=O)F | 6 ± 1 |
| C=C=C(S)C(=O)F | 11 ± 1 |
| C=C=CSC(=O)F | 12 ± 1 |
| C#CS/C=C(/O)F | 40 ± 1 |